Calculated reactions, lowest barriers found (gas phase, no zero-point energy; relative to separate molecules)

CC[C@]1(C)[C@H]2SN21

| product | reaction energy (kcal/mol) | barrier (kcal/mol) | kind |
|---|---|---|---|
| CC/C(C)=N\C=S | -39.1 ± 0.5 | 26.1 ± 2.1 |  |

CCC(S)C=O.S=C1NCC1Cl

| product | reaction energy (kcal/mol) | barrier (kcal/mol) | kind |
|---|---|---|---|
| CC/C(S)=C/O[C@]1(S)NC[C@H]1Cl | +4.4 ± 0.8 | 34.0 ± 0.8 | addition |

CC1CN(Cl)C1.CS[C]C1=CC1

| product | reaction energy (kcal/mol) | barrier (kcal/mol) | kind |
|---|---|---|---|
| CSC(Cl)(C1=CC1)N1CC(C)C1 | -81.1 ± 0.8 | -4.2 ± 0.8 |  |
| CS[C@]1(C2=CC2)C[C@@H](C)CN1Cl | -77.5 ± 0.8 | 44.9 ± 0.8 |  |